Computed reactant, transition state and product (gas phase, electronic energies; ±0.02 eV)

CC(N)CPO → C=CC.NPO (loss of propene)

16
reactant, positions in Å
C -0.99 1.69 0.60
C 0.09 0.84 -0.04
N -0.04 0.94 -1.50
C 0.04 -0.59 0.51
P 1.37 -1.66 -0.16
O 0.94 -3.09 0.57
H -1.97 1.31 0.32
H -0.91 2.72 0.26
H -0.92 1.67 1.69
H 1.07 1.27 0.21
H -0.89 0.47 -1.80
H 0.73 0.50 -1.97
H -0.94 -1.03 0.32
H 0.19 -0.56 1.59
H 0.77 -1.90 -1.42
H 1.72 -3.52 0.93

16
transition state, 2.26 eV above the reactant
C -0.96 1.53 0.56
C 0.28 0.68 0.48
N 0.26 0.07 -1.14
C 0.40 -0.50 1.29
P 1.22 -1.44 -0.90
O 0.06 -2.58 -0.72
H -1.85 0.89 0.56
H -1.04 2.24 -0.27
H -0.96 2.09 1.49
H 1.19 1.28 0.42
H -0.71 -0.19 -1.31
H 0.56 0.64 -1.93
H -0.52 -0.82 1.78
H 1.29 -0.60 1.89
H 1.21 -1.64 -2.32
H -0.13 -2.57 0.23

16
product, 0.10 eV relative to the reactant
C -0.94 1.09 1.17
C 0.31 0.40 1.58
N 0.32 0.33 -2.80
C 0.36 -0.75 2.25
P 1.11 -0.88 -1.94
O -0.01 -1.60 -0.97
H -1.82 0.55 1.51
H -1.00 1.17 0.08
H -0.98 2.11 1.56
H 1.25 0.87 1.30
H -0.56 0.15 -3.26
H 0.38 1.26 -2.43
H -0.55 -1.26 2.55
H 1.30 -1.21 2.52
H 0.99 -1.85 -2.95
H 0.15 -1.34 -0.05

Changing bonds at start, saddle and product (Å; atoms numbered as listed): C2–N3 1.46, 1.74, 4.38; C4–P5 1.83, 2.52, 4.26; N3–P5 3.26, 1.81, 1.68


C=CC[C@@H]1C(=O)N[C@H]1NC(C)=O → C=CCC=C=O.CC(=O)NC=N (retro-[2+2] cycloaddition)

24
reactant, positions in Å
O 2.86 1.30 -0.65
C 1.69 1.05 -0.53
N 0.55 1.69 -0.96
C -0.37 0.83 -0.22
C 0.85 -0.05 0.16
N -1.40 0.24 -1.01
C -2.73 0.36 -0.69
C -3.67 -0.34 -1.64
O -3.11 0.97 0.29
C 1.07 -0.28 1.64
C 2.26 -1.12 2.00
C 3.24 -1.48 1.17
H 0.44 2.64 -1.28
H -0.85 1.31 0.63
H 0.87 -0.99 -0.39
H -1.15 -0.25 -1.85
H -3.41 -0.13 -2.68
H -3.61 -1.42 -1.49
H -4.68 -0.01 -1.44
H 1.14 0.68 2.16
H 0.17 -0.76 2.04
H 2.30 -1.45 3.03
H 4.05 -2.09 1.52
H 3.27 -1.14 0.14

24
transition state, 2.44 eV above the reactant
O 2.11 2.06 0.50
C 1.41 1.17 0.08
N 0.70 1.52 -1.44
C -0.52 1.59 -0.90
C 0.84 0.01 0.55
N -1.47 0.72 -1.32
C -2.72 0.60 -0.71
C -3.59 -0.47 -1.29
O -3.03 1.32 0.21
C 1.27 -0.57 1.86
C 2.38 -1.59 1.80
C 3.08 -1.91 0.71
H 1.12 2.44 -1.49
H -0.87 2.37 -0.22
H 0.32 -0.62 -0.16
H -1.19 0.08 -2.05
H -3.60 -0.42 -2.38
H -3.21 -1.45 -1.00
H -4.60 -0.35 -0.91
H 1.59 0.25 2.51
H 0.40 -1.03 2.34
H 2.60 -2.08 2.74
H 3.87 -2.65 0.76
H 2.89 -1.43 -0.24

24
product, 1.16 eV relative to the reactant
O 2.12 2.40 0.62
C 1.79 1.29 0.74
N 0.29 1.78 -2.02
C -0.82 1.79 -1.40
C 1.41 0.04 0.90
N -1.75 0.80 -1.65
C -2.97 0.73 -1.02
C -3.84 -0.41 -1.48
O -3.30 1.51 -0.15
C 1.61 -0.71 2.18
C 2.55 -1.88 2.08
C 3.28 -2.20 1.01
H 0.86 2.57 -1.73
H -1.14 2.50 -0.65
H 0.95 -0.42 0.03
H -1.51 0.13 -2.37
H -3.92 -0.42 -2.57
H -3.41 -1.36 -1.16
H -4.83 -0.30 -1.04
H 1.97 -0.03 2.96
H 0.65 -1.07 2.55
H 2.61 -2.50 2.97
H 3.93 -3.06 1.02
H 3.24 -1.60 0.11

Bond lengths, start to saddle to product (Å; atoms in order): C2–N3 1.38, 1.72, 3.18; C4–C5 1.55, 2.55, 3.64


COC[S+]=C=NCO → C=O.COC[S+]=C=N (loss of formaldehyde)

16
reactant, positions in Å
C 0.09 -2.46 1.75
N -0.54 -1.48 0.85
C -0.98 -0.79 0.03
S -1.62 0.21 -1.11
O 0.73 -3.43 1.02
H -0.71 -2.82 2.39
H 0.82 -1.90 2.32
H 0.13 -4.15 0.81
C 0.08 0.95 -1.69
O 0.75 1.55 -0.69
C 0.27 2.87 -0.36
H 0.63 0.10 -2.07
H -0.27 1.61 -2.49
H -0.74 2.81 0.04
H 0.95 3.25 0.40
H 0.30 3.50 -1.24

16
transition state, 0.99 eV above the reactant
C 0.99 -2.21 2.16
N -0.99 -1.79 0.59
C -1.42 -1.00 -0.15
S -2.00 0.14 -1.23
O 1.45 -2.92 1.24
H 0.03 -2.42 2.61
H 1.64 -1.41 2.49
H 0.80 -3.57 0.91
C -0.31 0.75 -1.76
O 0.40 1.33 -0.74
C -0.03 2.66 -0.44
H 0.23 -0.13 -2.11
H -0.54 1.42 -2.58
H -1.06 2.65 -0.07
H 0.63 3.03 0.34
H 0.04 3.29 -1.32

16
product, 0.18 eV relative to the reactant
C 0.82 -2.62 3.67
N -0.28 -1.38 0.67
C -0.85 -0.91 -0.21
S -1.69 -0.22 -1.46
O 1.04 -2.58 2.47
H -0.03 -2.08 4.12
H 1.48 -3.19 4.33
H 0.25 -1.88 1.48
C -0.15 0.58 -2.31
O 0.49 1.46 -1.52
C -0.16 2.74 -1.42
H 0.50 -0.26 -2.55
H -0.62 1.00 -3.20
H -1.12 2.63 -0.91
H 0.50 3.36 -0.83
H -0.30 3.17 -2.41

Changing bonds at start, saddle and product (Å; atoms numbered as listed): C1–N2 1.48, 2.56, 3.43; O5–H8 0.96, 0.98, 1.44; N2–H8 2.76, 2.54, 1.09